Computed activation energies (electronic energies, gas phase; machine-learned potential, ±4 kJ/mol)

[BH3-][NH+:3]=C=[N:2][CH2:1]c1ccc(F)c[cH:4]1>>[BH3-][NH+:3](C#[N:2])[CH:4]1C=C(F)C=CC1=[CH2:1]
broken C1–N2; formed N3–C4
barrier 163 kJ/mol

[BH3-][NH+]=C=[N:2][CH2:1]c1ccc(F)cc1>>[BH3-]N[C]/[NH+:2]=[CH:1]\c1ccc(F)cc1
broken C1–H3; formed N2–H3
barrier 332 kJ/mol